Calculated reaction energies (gas phase, no zero-point energy; reactants and products apart; from a machine-learned potential)

Reactant: CC(=O)c1ncccn1
Product: C=C([O-])C1=[N+]=CC=CN1
Reaction energy: +49.5 ± 0.7 kcal/mol

Reactant: CC(=O)c1ncccn1
Product: C=C(O)c1ncccn1
Reaction energy: +3.1 ± 0.6 kcal/mol

Reactant: CC(=O)c1ncccn1
Product: C/C([O-])=C1/N=CCC#[N+]1
Reaction energy: +73.4 ± 2.1 kcal/mol

Reactant: CC(=O)c1ncccn1
Product: Cc1ncccn1.[C-]#[O+]
Reaction energy: +0.8 ± 0.6 kcal/mol

Reactant: C=COCCl.ON=C=S
Product: CC(OCCl)ON=C=S
Reaction energy: -25.5 ± 0.6 kcal/mol

Reactant: C=COCCl.ON=C=S
Product: S=C=NOCCOCCl
Reaction energy: -14.6 ± 0.6 kcal/mol

Reactant: C=C(N)[C@@]1(Br)[C@@H]2OO[C@@H]2[C@@H]1O
Product: C=C(N)[C@@](Br)(C=O)[C@@H](O)C=O
Reaction energy: -84.6 ± 0.8 kcal/mol

Reactant: C=C(N)[C@@]1(Br)[C@@H]2OO[C@@H]2[C@@H]1O
Product: CC(=N)[C@@]1(Br)[C@@H]2OO[C@@H]2[C@@H]1O
Reaction energy: -3.9 ± 0.8 kcal/mol